Lowest calculated barriers found (gas phase, no zero-point energy; products apart; machine-learned potential, ±0.4 kcal/mol)

CC(=O)C(O)F
* C[C@]1(O)O[C@H]1F, activation energy 45.0 kcal/mol   ΔE = 19.7 kcal/mol
* C[C@]1(O)O[C@@H]1F, activation energy 48.3 kcal/mol   ΔE = 21.0 kcal/mol
* CC(=O)C=O.F, activation energy 49.8 kcal/mol   ΔE = 13.5 kcal/mol
* CC(O)C(=O)F, activation energy 55.0 kcal/mol   ΔE = -7.0 kcal/mol
* C=C(O)C(O)F, activation energy 72.8 kcal/mol   ΔE = 11.6 kcal/mol
* C/C(O)=C(/O)F, activation energy 78.8 kcal/mol   ΔE = 15.7 kcal/mol
* CC=O.O=CF, activation energy 92.5 kcal/mol   ΔE = 12.1 kcal/mol